Computed reactions and their energies (gas phase, electronic energies; products apart; closed-shell steps only; machine-learned potential)

C(#[CH:1])[S:2][CH2:3][CH2:4]N1CS1>>C(=[CH2:1])=[S:2].C1SN1[CH:4]=[CH2:3]
broken S2-C3, C4-H5; formed C1-H5
energy change 10.1 ± 0.6 kcal/mol

C#CSC[CH2:1][N:2]1C[S:3]1>>C#CSC/[CH:1]=[N:2]/C[SH:3]
broken C1-H4, N2-S3; formed S3-H4
energy change -15.0 ± 0.6 kcal/mol


N[N:1]1CO[C:2]1=C=S>>[NH2+]=[N:1]CO[C:2]#C[S-]
broken N1-C2
energy change 24.7 ± 2.1 kcal/mol

N[N:1]1C(=[C:3]=S)O[CH2:2]1>>N/[N:1]=C1/O[CH2:2][C:3]1=S
broken N1-C2; formed C2-C3
energy change -32.8 ± 2.1 kcal/mol

C(=[C:3]1OC[N:2]1[NH2:1])=[S:4]>>C(#[C:3]OC[N:2]=[NH:1])[SH:4]
broken N1-H5, N2-C3; formed S4-H5
energy change 4.8 ± 2.1 kcal/mol

N[N:1]1[CH2:2][O:3][C:4]1=C=S>>N[N:1]=[C:4]=C=S.[CH2:2]=[O:3]
broken N1-C2, O3-C4
energy change 2.1 ± 2.1 kcal/mol

NN1C(=[C:2]=S)O[CH2:1]1>>N[N+]1=[CH:1]O/C1=[CH:2]/[S-]
broken C1-H3; formed C2-H3
energy change -3.2 ± 2.1 kcal/mol


P[C@]1(CS)[C@@H:1]2[CH2:2][O:3][C@H:4]12>>PC(CS)([CH:1]=[CH2:2])[CH:4]=[O:3]
broken C1-C4, C2-O3
energy change -32.2 ± 0.6 kcal/mol

P[C@:1]1([CH2:2]S)[C@@H]2CO[C@@H:3]21>>P/[C:1](C1CO[CH2:3]1)=[CH:2]/S
broken C1-C3, C2-H4; formed C3-H4
energy change -14.6 ± 0.6 kcal/mol


CC[C:1](CC)(CC)[CH2:2][SH:3]>>CC[CH:1](CC)CC.[CH2:2]=[S:3]
broken C1-C2, S3-H4; formed C1-H4
energy change 27.0 ± 0.6 kcal/mol

CC[C:2](CC)([CH2:1]C)[CH2:3][SH:4]>>CC[C:2](CC)([CH2:3][CH2:1]C)[SH:4]
broken C1-C2, C3-S4; formed C1-C3, C2-S4
energy change -1.4 ± 0.6 kcal/mol

CCC(CC)(CC)[CH2:1][SH:2]>>CCC(CC)(CC)[CH:1]=[S:2].[H:3][H:4]
broken C1-H3, S2-H4; formed H3-H4
energy change 34.0 ± 0.6 kcal/mol

CC[C:1](CC)([CH2:2]C)[CH2:3]S>>CC[C:1](CC)=[CH:2]C.S[CH3:3]
broken C1-C3, C2-H4; formed C3-H4
energy change 20.8 ± 0.6 kcal/mol